Calculated relative energies of isomers, eV (gas phase, electronic energies; best shapes found; ±0.03 eV)

CC[C@H](CN)[C@@H](C)OB(C)O < CC[C@H](CN)[C@@H](C)OBOC < CC[C@H](CN)[C@@H](C)OBCO
0.00, 0.97, 2.34

O=C1[C@H]2CCC[C@]1([SiH3])CC2 < C=CC[C@H]1CC[C@H]([SiH3])C1=O < C=CCC1CCC([SiH3])=C1O < C=C/C=C/CCC([SiH3])C=O < C=CCOC1=CCCC1[SiH3] < C=CCC(=C=O)CCC[SiH3]
0.00, 0.64, 1.02, 1.48, 1.62, 1.71